Computed reactions and barriers (electronic energies, gas phase; products apart; closed-shell steps only; machine-learned potential, ±0.7 kcal/mol)

CC[C@@H:1]([SH:2])[C@H:3](C)[C@@H](C)OC>>CC/[CH:1]=[C:3](/C)C(C)OC.[SH2:2]
broken C1-S2, C3-H4; formed S2-H4
barrier 69.3 kcal/mol, ΔE 19.4 kcal/mol

CO[C@H](C)[C@@H](C)[C@@H:2]([CH2:1]C)[SH:3]>>CO[C@H](C)[C@@H](C)[CH:2]=[S:3].C[CH3:1]
broken C1-C2, S3-H4; formed C1-H4
barrier 81.8 kcal/mol, ΔE 21.6 kcal/mol

CC[C@@H:1]([SH:2])[C@H:3](C)[C@@H](C)OC>>CC[CH:1]=[S:2].COC(C)[CH2:3]C
broken C1-C3, S2-H4; formed C3-H4
barrier 84.6 kcal/mol, ΔE 22.3 kcal/mol